Isomers, calculated energies in kcal/mol (gas phase, electronic energies; best shapes found; from a machine-learned potential, ±0.7 kcal/mol)

| isomer | energy |
|---|---|
| CC(C)(C)c1ccc(S)[nH]1 | 0.0 |
| CC(C)(C)C1C=CC(S)=N1 | 11.1 |
| CC(C)(C)C1=NC(S)C=C1 | 13.7 |
| CC1(C)C[C@]12C=C[C@H](S)N2 | 34.0 |